Addition, calculated barrier and reaction energy (electronic energies, gas phase; relative to separate molecules; closed-shell steps only; ±0.8 kcal/mol)

barrier, reaction energy in kcal/mol
C=C1NSC1=O.S=C=C1SC1=S → O=C1SN=C1CSC1SC1=C=S: 20.6, -18.0
C/C(=C/Br)NN.C=NC(C)C=O → C=N[C@H](C)CO[C@@H](Br)C(=C)NN: 48.9, -8.1
ClC1CC=NO1.O=CC1=CC1=O → O=C1C=C1[C@H](O)N1C=C[C@H](Cl)O1: 32.3, -8.4
N=C(N)CF.NC(F)CS → NC(N)(CF)NC(F)CS: 41.7, -6.4